Calculated relative energies of isomers, eV (gas phase, electronic energies; best shapes found; ±0.03 eV)

| isomer | energy |
|---|---|
| C#CNC(O)C(=O)CBr | 0.00 |
| N=C=CO/C(=C/O)CBr | 0.50 |
| C#CN[C@H]1O[C@]1(O)CBr | 0.70 |
| O[C@H]1N=C=C[C@]1(O)CBr | 1.32 |